Computed reactions, easiest found (electronic energies, gas phase; products apart, ions in contact; closed-shell steps only; from a machine-learned potential)

Start: CC(=O)C(Br)CO
→ C/C(O)=C\Br.C=O: activation energy 178 ± 2 kJ/mol, ΔE = 142 ± 2 kJ/mol
→ C[C@]1(O)OC[C@@H]1Br: activation energy 226 ± 2 kJ/mol, ΔE = 60 ± 2 kJ/mol
→ C[C@]1(O)OC[C@H]1Br: activation energy 239 ± 2 kJ/mol, ΔE = 58 ± 2 kJ/mol
→ C/C(O)=C(\Br)CO: activation energy 243 ± 2 kJ/mol, ΔE = 48 ± 2 kJ/mol
→ CC(=O)CC(O)Br: activation energy 278 ± 2 kJ/mol, ΔE = -22 ± 2 kJ/mol
→ C=C(O)C(Br)CO: activation energy 312 ± 2 kJ/mol, ΔE = 55 ± 2 kJ/mol
→ C=O.CC(=O)CBr: activation energy 403 ± 2 kJ/mol, ΔE = 97 ± 2 kJ/mol
Start: OCC(S)Br
→ Br.OCC=S: activation energy 138 ± 1 kJ/mol, ΔE = 76 ± 2 kJ/mol
→ OC(S)CBr: activation energy 246 ± 2 kJ/mol, ΔE = -6 ± 1 kJ/mol
→ C=C(S)Br.O: activation energy 302 ± 1 kJ/mol, ΔE = 63 ± 1 kJ/mol
→ BrC1CO1.S: activation energy 350 ± 2 kJ/mol, ΔE = 145 ± 1 kJ/mol
Start: CC(=O)NC(Br)CO
→ CC(=O)/[NH+]=C/CO.[Br-]: activation energy 99 ± 2 kJ/mol, ΔE = 79 ± 2 kJ/mol
→ C[C@]1(O)N[C@H](Br)CO1: activation energy 199 ± 2 kJ/mol, ΔE = 45 ± 2 kJ/mol
→ C/C(O)=[NH+]/[C-](Br)CO: activation energy 286 ± 2 kJ/mol, ΔE = 232 ± 2 kJ/mol
→ C=C(O)NC(Br)CO: activation energy 288 ± 2 kJ/mol, ΔE = 96 ± 2 kJ/mol
→ CC(=N)OC(Br)CO: activation energy 333 ± 2 kJ/mol, ΔE = 86 ± 2 kJ/mol
→ CC(=O)/N=C(/C)Br.O: activation energy 350 ± 3 kJ/mol, ΔE = 62 ± 2 kJ/mol
Start: NCC(Br)CO
→ OCC1C[NH2+]1.[Br-]: activation energy 209 ± 2 kJ/mol, ΔE = 70 ± 2 kJ/mol
→ Br.NC/C=C/O: activation energy 232 ± 2 kJ/mol, ΔE = 83 ± 2 kJ/mol
→ NCC(O)CBr: activation energy 243 ± 2 kJ/mol, ΔE = -9 ± 2 kJ/mol
→ C=C(Br)CN.O: activation energy 310 ± 2 kJ/mol, ΔE = 58 ± 2 kJ/mol
→ C=O.NCCBr: activation energy 417 ± 2 kJ/mol, ΔE = 89 ± 2 kJ/mol
→ C=N.OCCBr: activation energy 448 ± 2 kJ/mol, ΔE = 101 ± 2 kJ/mol
→ NCCC(O)Br: activation energy 463 ± 2 kJ/mol, ΔE = -20 ± 2 kJ/mol
Start: N#CC(Br)CO
→ C=O.N=C=CBr: activation energy 232 ± 2 kJ/mol, ΔE = 197 ± 2 kJ/mol
→ OCC=C=NBr: activation energy 259 ± 9 kJ/mol, ΔE = 177 ± 2 kJ/mol
→ N#CC(O)CBr: activation energy 266 ± 2 kJ/mol, ΔE = -6 ± 2 kJ/mol
→ C=C(Br)C#N.O: activation energy 272 ± 2 kJ/mol, ΔE = 55 ± 2 kJ/mol
→ Br.N#CCC=O: activation energy 272 ± 2 kJ/mol, ΔE = 32 ± 2 kJ/mol
→ Br.N#CC1CO1: activation energy 273 ± 2 kJ/mol, ΔE = 134 ± 2 kJ/mol
→ N=C1OCC1Br: activation energy 332 ± 2 kJ/mol, ΔE = 52 ± 2 kJ/mol
Start: OCC(Br)C(F)F
→ OC(CBr)C(F)F: activation energy 276 ± 2 kJ/mol, ΔE = -4 ± 2 kJ/mol
→ OC[C@H](F)[C@H](F)Br: activation energy 281 ± 2 kJ/mol, ΔE = 35 ± 2 kJ/mol
→ C=C(Br)C(F)F.O: activation energy 291 ± 2 kJ/mol, ΔE = 66 ± 2 kJ/mol
→ F.OC/C(Br)=C\F: activation energy 311 ± 2 kJ/mol, ΔE = 100 ± 2 kJ/mol
→ F.OC/C(Br)=C/F: activation energy 311 ± 2 kJ/mol, ΔE = 97 ± 2 kJ/mol
→ C=O.FC(F)CBr: activation energy 414 ± 2 kJ/mol, ΔE = 88 ± 2 kJ/mol